Loss of carbon monoxide: 9 computed examples (gas phase, electronic energies; products apart, ions in contact; closed-shell steps only; from a machine-learned potential, ±0.02 eV)

(barrier, reaction energy; eV)
CC(=O)C/[O+]=C\C(N)=O | CC(=O)COC=[NH2+].[C-]#[O+] | 1.10 | -1.17
O=C(Cl)C(=O)CO | O=C(Cl)CO.[C-]#[O+] | 1.47 | -0.11
CC(=O)C(=O)F | CC(=O)F.[C-]#[O+] | 1.90 | -0.19
N#CN(C=O)CO | N=C=NCO.[C-]#[O+] | 2.49 | 0.58
CN(C)C(=C=O)SN | CN(C)C=S=N.[C-]#[O+] | 2.83 | 0.59
NC1=NC(=C=O)CC1 | NC1=CCC=N1.[C-]#[O+] | 3.23 | -0.01
C[C@@H](C(=O)Br)[C@H](C)Cl | C[C@@H](Br)[C@H](C)Cl.[C-]#[O+] | 3.29 | 0.38
CO[C@H]1CO[C@H](C=O)O1 | [C-]#[O+].[CH]OCC(O)OC | 3.64 | 2.82
CC(C(=O)F)C(=O)ON | CC(F)C(=O)ON.[C-]#[O+] | 4.10 | 0.82